Loss of formaldehyde, calculated reaction energy and barrier (gas phase, no zero-point energy; products apart; closed-shell steps only; machine-learned potential)

(reaction energy, barrier; kcal/mol)
OC/C=C(\Cl)C(O)=S>>C=C(Cl)C(O)=S.C=O  19.4 ± 0.6  70.2 ± 2.1
CCC(=C=C[SiH2]C)OC>>C=O.CCC#CC[SiH2]C  12.6 ± 0.6  52.4 ± 0.6
CC(C)C(Br)(C=O)CCCO>>C=O.CCC(Br)(C=O)C(C)C  19.6 ± 0.8  96.2 ± 0.8
C=C=C[Si](C)(C)CO>>C=CC=[Si](C)C.C=O  30.5 ± 0.6  48.7 ± 0.6
COPC(C)(C)C>>C=O.CC(C)(C)P  26.8 ± 0.5  81.7 ± 0.5
CC(=O)C(O)(Cl)CO>>C/C(O)=C(/O)Cl.C=O  37.8 ± 0.6  48.2 ± 0.6
C=C1C[C@@H](C)[C@@]1(CC)OC>>C=O.CCC1=C(C)CC1C  9.9 ± 0.4  49.4 ± 0.4
C[C@@H](N)[C@H](N)CCO>>C=O.C[C@@H](N)[C@@H](C)N  19.7 ± 0.6  93.6 ± 0.6
C=C(/C=C\S)OC>>C=C=CCS.C=O  30.3 ± 0.5  68.4 ± 0.5
COP(C)CCO>>C=O.COP(C)C  16.9 ± 0.5  91.2 ± 0.5